Easiest reactions found, calculated (gas phase, no zero-point energy; products apart; closed-shell steps only; machine-learned potential)

**NCCC(=O)OC(=O)Cc1ccccc1**
  O=C(Cc1ccccc1)OC1(O)CCN1   activation energy 56.3 ± 1.1 kcal/mol, ΔE = 14.7 ± 1.1 kcal/mol
  C=N.CC(=O)OC(=O)Cc1ccccc1   activation energy 104.6 ± 1.1 kcal/mol, ΔE = 20.6 ± 1.1 kcal/mol

* * *

**CC(=O)CCC(=O)OC(C)=O**
  C=C=O.CC(=O)CCC(=O)O   activation energy 40.2 ± 0.5 kcal/mol, ΔE = 26.1 ± 0.5 kcal/mol
  CC(=O)CC=C=O.CC(=O)O   activation energy 42.0 ± 0.4 kcal/mol, ΔE = 27.9 ± 0.4 kcal/mol
  CC(=O)OC1=CCC(C)(O)O1   activation energy 48.2 ± 0.4 kcal/mol, ΔE = 16.8 ± 0.4 kcal/mol
  CC(=O)OC1(O)CC=C(C)O1   activation energy 52.1 ± 0.4 kcal/mol, ΔE = 7.5 ± 0.4 kcal/mol
  CC(=O)OC1(C)CCC(=O)O1   activation energy 54.1 ± 0.5 kcal/mol, ΔE = -10.1 ± 0.4 kcal/mol
  C=C(O)CCC(=O)OC(C)=O   activation energy 71.1 ± 0.5 kcal/mol, ΔE = 13.4 ± 0.4 kcal/mol
  CC(=O)OC(=O)C/C=C(/C)O   activation energy 72.7 ± 0.4 kcal/mol, ΔE = 10.6 ± 0.4 kcal/mol
  C=C(O)OC(=O)CCC(C)=O   activation energy 76.8 ± 0.5 kcal/mol, ΔE = 18.4 ± 0.4 kcal/mol

* * *

**C=CCC(=O)OC(=O)CNC(C)=O**
  C=CCC(=O)OC1(O)CN=C(C)O1   activation energy 50.9 ± 0.9 kcal/mol, ΔE = 6.2 ± 0.9 kcal/mol
  CC(=O)N/C=C1/OCCCC(=O)O1   activation energy 57.5 ± 0.9 kcal/mol, ΔE = 8.7 ± 0.9 kcal/mol
  C.C=CCC(=O)OC(=O)CN=C=O   activation energy 87.8 ± 0.9 kcal/mol, ΔE = 17.7 ± 0.9 kcal/mol

* * *

**C=CCCC(=O)OC(=O)CC(C)=O**
  CC(=O)CC(=O)OC1CCC(=O)C1   activation energy 52.1 ± 0.5 kcal/mol, ΔE = -14.0 ± 0.5 kcal/mol
  C=CCCC(=O)OC(=O)/C=C(\C)O   activation energy 57.8 ± 0.5 kcal/mol, ΔE = 4.2 ± 0.5 kcal/mol
  C=CCCC(=O)OC(=O)/C=C(/C)O   activation energy 59.7 ± 0.5 kcal/mol, ΔE = -3.9 ± 0.5 kcal/mol
  CC(=O)CC(=O)OC1(O)CC=CC1   activation energy 69.5 ± 0.5 kcal/mol, ΔE = -7.1 ± 0.5 kcal/mol
  CC(=O)CC(=O)OC1=CCCCO1   activation energy 71.2 ± 0.5 kcal/mol, ΔE = 4.6 ± 0.5 kcal/mol
  C=CCCOC(=O)CC(C)=O.[C-]#[O+]   activation energy 92.5 ± 0.5 kcal/mol, ΔE = 11.6 ± 0.5 kcal/mol

* * *

**C=C(C)CC(=O)OC(=O)CO**
  C=C1COC(CO)OC(=O)C1   activation energy 61.8 ± 0.5 kcal/mol, ΔE = 11.0 ± 0.4 kcal/mol
  C=C(C)CC(=O)O/C(O)=C\O   activation energy 76.8 ± 0.5 kcal/mol, ΔE = 17.1 ± 0.4 kcal/mol
  C#CC.C=C(O)OC(=O)CO   activation energy 82.2 ± 0.5 kcal/mol, ΔE = 52.8 ± 0.4 kcal/mol

* * *

**CC#CCC(=O)OC(=O)CCC**
  CC#CCC(=O)O.CCC=C=O   activation energy 40.3 ± 0.5 kcal/mol, ΔE = 26.6 ± 0.5 kcal/mol
  C=C.C=C(O)OC(=O)CC#CC   activation energy 67.8 ± 0.5 kcal/mol, ΔE = 44.6 ± 0.5 kcal/mol
  CCCC(=O)Oc1ccc(C)o1   activation energy 70.9 ± 0.5 kcal/mol, ΔE = -19.7 ± 0.5 kcal/mol
  CCCC(=O)OC1C=C=C(C)O1   activation energy 79.7 ± 0.5 kcal/mol, ΔE = 46.6 ± 0.5 kcal/mol

* * *

**COCCC(=O)OC(=O)CBr**
  COCCC(=O)O.O=C=CBr   activation energy 41.9 ± 0.8 kcal/mol, ΔE = 29.8 ± 0.8 kcal/mol
  COCCC(=O)O/C(O)=C\Br   activation energy 72.3 ± 0.8 kcal/mol, ΔE = 19.3 ± 0.8 kcal/mol

* * *

**CCCC(=O)OC(=O)Cc1ccco1**
  CCCC(=O)OC(=O)C=C=C/C=C\O   activation energy 84.3 ± 0.6 kcal/mol, ΔE = 33.0 ± 0.6 kcal/mol

* * *

**O=CCC(=O)OC(=O)CCO**
  O=C(O)CCO.O=C=CC=O   activation energy 34.5 ± 0.4 kcal/mol, ΔE = 16.2 ± 0.5 kcal/mol
  O=C=CCO.O=CCC(=O)O   activation energy 43.6 ± 0.4 kcal/mol, ΔE = 26.8 ± 0.4 kcal/mol
  C=C(O)OC(=O)CC=O.C=O   activation energy 46.5 ± 0.4 kcal/mol, ΔE = 38.6 ± 0.4 kcal/mol
  O=CCC(=O)OC1(O)CCO1   activation energy 56.8 ± 0.5 kcal/mol, ΔE = 14.1 ± 0.4 kcal/mol
  O=C(/C=C/O)OC(=O)CCO   activation energy 63.8 ± 0.5 kcal/mol, ΔE = 1.5 ± 0.4 kcal/mol

* * *

**C=CCCC(=O)OC(=O)CC(N)=O**
  C=CCCC(=O)O.NC(=O)C=C=O   activation energy 33.6 ± 0.9 kcal/mol, ΔE = 21.9 ± 0.9 kcal/mol
  C=CCCC(=O)OC(=O)CC(=N)O   activation energy 46.5 ± 0.9 kcal/mol, ΔE = 12.5 ± 0.9 kcal/mol
  C=CCCC(=O)O/C(O)=C/C(N)=O   activation energy 68.7 ± 0.9 kcal/mol, ΔE = 5.1 ± 0.9 kcal/mol
  CC1CC=C(OC(=O)CC(N)=O)O1   activation energy 71.4 ± 0.9 kcal/mol, ΔE = 6.1 ± 0.9 kcal/mol
  C=CCCC(=O)OC(C)=O.N=C=O   activation energy 83.9 ± 0.9 kcal/mol, ΔE = 14.7 ± 0.9 kcal/mol
  C=CCCC(=O)OCC(N)=O.[C-]#[O+]   activation energy 97.0 ± 0.9 kcal/mol, ΔE = 12.9 ± 0.9 kcal/mol

* * *

**COC(=O)CC(=O)OC(=O)CC(F)(F)F**
  COC(=O)C=C=O.O=C(O)CC(F)(F)F   activation energy 36.0 ± 1.1 kcal/mol, ΔE = 20.6 ± 1.1 kcal/mol
  COC(=O)CC(=O)O.O=C=CC(F)(F)F   activation energy 42.7 ± 1.1 kcal/mol, ΔE = 26.4 ± 1.1 kcal/mol
  CO/C(O)=C/C(=O)OC(=O)CC(F)(F)F   activation energy 65.7 ± 1.1 kcal/mol, ΔE = 10.2 ± 1.1 kcal/mol
  COC(=O)/C=C(/O)OC(=O)CC(F)(F)F   activation energy 70.5 ± 1.1 kcal/mol, ΔE = 14.3 ± 1.1 kcal/mol
  COC(=O)CC(=O)O/C(O)=C\C(F)(F)F   activation energy 73.6 ± 1.1 kcal/mol, ΔE = 17.6 ± 1.1 kcal/mol

* * *

**O=C(CCl)OC(=O)Cc1ccccc1**
  O=C(O)CCl.O=C=Cc1ccccc1   activation energy 38.8 ± 1.0 kcal/mol, ΔE = 22.7 ± 1.0 kcal/mol